Computed activation energies (gas phase, no zero-point energy; ±3 kJ/mol)

# CC(=N)C(C)=C=C[Si](C)(O)F
→ C#C/C(C)=C(/C)N[Si](C)(O)F: barrier 201 kJ/mol  ([1,5] shift of a group)
→ CC#CC[Si](C)(O)F.CC#N: barrier 205 kJ/mol
→ C=C=N.CC#CC[Si](C)(O)F: barrier 319 kJ/mol
→ CC1=NC(C[Si](C)(O)F)=C1C: barrier 399 kJ/mol
→ CC#N.CC=C=C[Si](C)(O)F: barrier 421 kJ/mol
→ CC1=C[C@@H]([Si@@](C)(O)F)N=C1C: barrier 441 kJ/mol